Isomers by computed energy, kcal/mol (gas phase, no zero-point energy; best shapes found; ±0.6 kcal/mol)

O=C1SCSC1Cl < OC1=C(Cl)SCS1 < O=C=C(Cl)SCS < [O-]C1=C(Cl)[SH+]CS1 < C=[S+]/C(Cl)=C(/[O-])S < [O-]/C=C(Cl)/[S+]=C/S < OC12SC[S+]1[C-]2Cl
0.0, 19.6, 31.4, 48.2, 51.5, 57.6, 66.4

CCC1(CC)PC(C)CC1=O < CCC1PC(CC)(CC)C1=O < C/C=C/C(=O)C(P)(CC)CC < C/C=C/C1(O)PC1(CC)CC < CC=C=C(O)C(P)(CC)CC
0.0, 10.9, 20.2, 32.8, 47.5

C=C(S)C(O)NC(C)=O < C[C@@]1(O)CC(=S)[C@@H](O)N1 < C[C@@]1(O)C=C(S)[C@@H](O)N1 < CC(N)(O)CC(=S)C=O < C=C([S-])C(O)/[NH+]=C(\C)O
0.0, 9.3, 9.4, 15.2, 30.9

C[C@@H]1OC=C[C@H](C)[C@@H](C)O1 < C=CO[C@@H](C)[C@H](C)C(C)=O < C=COC(C)O/C(C)=C/C
0.0, 0.1, 16.5